[2+1] cycloaddition, calculated (gas phase, electronic energies; relative to separate molecules; from a machine-learned potential, ±0.8 kcal/mol)

reaction energy, barrier in kcal/mol
C/C=C/N(C)C.C=[N+]=[N-] | C=NN1[C@H](N(C)C)[C@H]1C | -3.1 | 24.2
C=CN(C)C.C=[N+]=[N-] | C=NN1CC1N(C)C | -2.0 | 25.0
C=[N+]=[N-].CC#C/C=C/N(C)C | C=NN1[C@H](N(C)C)[C@H]1C#CC | 0.9 | 26.9
C=[N+]=[N-].CN(C)/C=C/C(F)(F)F | C=NN1[C@H](N(C)C)[C@H]1C(F)(F)F | 3.4 | 32.5
C=[N+]=[N-].CN(C)/C=C/B(O)O | C=NN1[C@H](N(C)C)[C@H]1B(O)O | -1.2 | 32.8